Calculated relative energies of isomers, kcal/mol (gas phase, no zero-point energy; best shapes found; ±0.6 kcal/mol)

C/N=C(\OC)C(C)=N  0.0
CNC1(OC)N=C1C  26.4
C=C([NH-])/C(=[NH+]/C)OC  32.4

C[C@H]1NC/C(=N/O)[C@@H]1P  0.0
C/C=N/C/C(CP)=N/O  9.0
C=CC(P)/C(CN)=N\O  15.7
CC1[NH2+]CC([N-]O)=C1P  42.0